Loss of acetylene, calculated barrier and reaction energy (electronic energies, gas phase; products apart; closed-shell steps only; ±0.6 kcal/mol)

(barrier, reaction energy; kcal/mol)
C=CO[Si](C)(F)C(C)C>>C#C.CC(C)[Si](C)(O)F  85  29
C=CC(O)(C#CONC)CC>>C#C.CCC(O)=C=CONC  60  25
C=COC(=S)N(C)C>>C#C.CN(C)C(=O)S  57  27
C=C[C@@](S)(C(=C)C)[C@@H](C)O>>C#C.CC(C)=C(S)C(C)O  71  35
C=CC(C#CC)(CO)NOC>>C#C.CC=C=C(CO)NOC  72  39
C=CC1(P)CCOC1=C>>C#C.CC1=C(P)CCO1  67  35
C[SiH](C)/C=C\S>>C#C.C[SiH](C)S  66  21